Calculated reactions, lowest barriers found (gas phase, no zero-point energy; products apart; ±0.3 kcal/mol)

Reactant: BOCC=N
Product: B1NCCO1
Barrier: 32.1 kcal/mol
Reaction energy: -46.7 kcal/mol

Reactant: BOCC=N
Product: B=O.C=CN
Barrier: 50.9 kcal/mol
Reaction energy: -7.8 kcal/mol

Reactant: BOCC=N
Product: NC1BOC1
Barrier: 59.2 kcal/mol
Reaction energy: 0.4 kcal/mol

Reactant: BOCC=N
Product: N=C1BOC1.[H][H]
Barrier: 62.9 kcal/mol
Reaction energy: 31.4 kcal/mol

Reactant: BOCC=N
Product: BO/C=C/N
Barrier: 66.7 kcal/mol
Reaction energy: 2.1 kcal/mol